Calculated reactions, lowest barriers found (gas phase, no zero-point energy; reactants and products apart; closed-shell steps only)

# C/C(CO)=N\P.COC(=N)CN

| product | barrier (kcal/mol) | reaction energy (kcal/mol) |
|---|---|---|
| C=C(CO)N(P)C(N)(CN)OC | 35.6 ± 0.9 | 5.7 ± 0.8 |
| CO/C(=C/N)NC(C)(CO)NP | 41.0 ± 0.8 | -0.8 ± 0.8 |
| COP/N=C(\C)CO.N=CCN | 77.2 ± 0.9 | -5.3 ± 0.8 |

# C#CN/C=C\C.C=CC(Br)CO

| product | barrier (kcal/mol) | reaction energy (kcal/mol) |
|---|---|---|
| C=CC(Br)COC(=C)N/C=C\C | 44.9 ± 0.9 | -39.5 ± 0.8 |
| C=CC(Br)COC[C]N/C=C\C | 47.3 ± 0.8 | -3.4 ± 0.8 |

# C=C[C@@H]1CCC[C@@H]1ON=O

| product | barrier (kcal/mol) | reaction energy (kcal/mol) |
|---|---|---|
| C=CC1CCCC1=O.N=O | 40.7 ± 0.7 | 7.1 ± 2.1 |
| O=CCCC/C=C/CN=O | 43.6 ± 0.7 | 2.4 ± 0.7 |
| C=CC(CCCC=O)N=O | 54.0 ± 0.7 | 2.9 ± 0.7 |
| C=CC(C=O)CCCN=O | 58.3 ± 0.7 | 4.2 ± 0.7 |
| C=C[C@@H]1C[C@H](N=O)C[C@@H]1O | 67.3 ± 2.1 | -5.7 ± 0.7 |
| C=CC1C=CCC1.O=NO | 67.5 ± 0.7 | 16.5 ± 0.7 |

# C#C/N=C(/CO)C(=C)C

| product | barrier (kcal/mol) | reaction energy (kcal/mol) |
|---|---|---|
| CC1=C(CO)N=C=CC1 | 35.2 ± 0.6 | 4.7 ± 0.6 |

# CNC=C=CBr.O=Cn1o[nH][nH]o1

| product | barrier (kcal/mol) | reaction energy (kcal/mol) |
|---|---|---|
| C/N=C/C(=C\Br)C(O)n1o[nH][nH]o1 | 2.1 ± 0.9 | -37.1 ± 0.9 |
| CN(C=C=CBr)C(O)n1o[nH][nH]o1 | 24.9 ± 0.9 | -13.4 ± 0.9 |
| CNC#C[C@@H](Br)[C@H](O)n1o[nH][nH]o1 | 34.4 ± 0.9 | -12.2 ± 0.9 |

# CCN1N=CCCC1N

| product | barrier (kcal/mol) | reaction energy (kcal/mol) |
|---|---|---|
| CC/N=N/CCCC=N | 53.2 ± 0.6 | 17.4 ± 0.6 |
| C=C/N=N/CC.C=CN | 58.7 ± 0.7 | 40.3 ± 0.6 |
| CCN1N[C@@H]2CC[C@H]1N2 | 70.9 ± 0.7 | 9.9 ± 0.6 |
| CC/C=N\N(C=N)CC | 96.8 ± 0.6 | 12.1 ± 0.6 |